Loss of acetic acid: 6 computed examples (gas phase, no zero-point energy; products apart; closed-shell steps only; ±1.7 kJ/mol)

(reaction energy; kJ/mol)
C=C(O)OC(C)(O)CC=O → CC(=O)CC=O.CC(=O)O: -65
C=C(Cl)CSC(C)(O)O → C=C(Cl)CS.CC(=O)O: -15
C=C(O)OC(C)(O)CC=O → C/C(O)=C\C=O.CC(=O)O: -51
C=C(OC(C)=O)C(C)CC → C#CC(C)CC.CC(=O)O: 108
C=C(OC(C)=O)C(C)CC → C=C=C(C)CC.CC(=O)O: 99
COC1(C)C=C1C(C)(O)O → CC(=O)O.COC1(C)C=C1: 4